Calculated reactions, lowest barriers found (gas phase, no zero-point energy; products apart; machine-learned potential)

product, barrier, reaction energy (kcal/mol)

Start: [BH3-][N+](=C)C
BN(C)C	30.5 ± 0.3	-29.2 ± 0.3
B[N+](=C)[CH2-].[H][H]	65.0 ± 0.5	54.9 ± 2.1
BN=C.C	87.0 ± 0.3	-7.5 ± 0.3